Computed reactions and their energies (gas phase, electronic energies; relative to separate molecules; ±0.02 eV)

{
  "reactant": "Cl[C@H]1C=N[C@H]1Cl.NC1=C=NSN1",
  "reactions_ev": [
    {
      "product": "N[C@@]1([C@@]2(Cl)N=C[C@@H]2Cl)C=NSN1",
      "reaction_energy": -2.24,
      "type": "addition"
    }
  ]
}

* * *

{
  "reactant": "C=C/N=C(/N)C(=O)O",
  "reactions_ev": [
    {
      "product": "C/C=N\\C(=[NH2+])C(=O)[O-]",
      "reaction_energy": 0.34,
      "type": "[1,6] hydrogen shift"
    },
    {
      "product": "NC1(C(=O)O)CC=N1",
      "reaction_energy": 0.5,
      "type": "ring closure (ring of 4)"
    },
    {
      "product": "C=CNC(=N)C(=O)O",
      "reaction_energy": -0.23,
      "type": "[1,3] hydrogen shift"
    },
    {
      "product": "C=C=NC(N)=C(O)O",
      "reaction_energy": 1.46,
      "type": "[1,5] hydrogen shift"
    },
    {
      "product": "NC(=C=O)/N=C\\CO",
      "reaction_energy": 1.77,
      "type": "[1,5] shift of a group"
    },
    {
      "product": "C=CN1C(=N)C1(O)O",
      "reaction_energy": 2.18
    }
  ]
}